Loss of hydrogen fluoride: 16 computed examples (gas phase, electronic energies; products apart; closed-shell steps only; ±2 kJ/mol)

reaction energy in kJ/mol
- NC1=C(CP)C(N)(F)CC1 → F.NC1=CCC(N)=C1CP: +69
- C/C=C1\NC1F → C/C=C1C=N/1.F: +87
- C=NC1(F)NCC=C(C)C1=O → C=NC1=NCC=C(C)C1=O.F: +37
- CC(O)(F)N(N)O → CC(=O)N(N)O.F: +20
- CC(CF)CC=N → CC1CC(=N)C1.F: +57
- CC(C)CC(F)=C=NN → CC(C)C=C=C=NN.F: +70
- C=C(O[SiH2]N)C(F)(Cl)CS → C=C(O[SiH2]N)/C(Cl)=C/S.F: +34
- C[SiH2]CC1(F)OC=CCN1C → C[SiH2]/C=C1/OC=CCN1C.F: +95
- C=C1C[C@@H](O)N(N)[C@H]1CF → C=C1CC(O)N(N)C1=C.F: +14
- CCC/N=N/CF → C=N/N=C\CC.F: +23
- C[C@@H]1CC[C@@H](F)N1N → CC1CC=CN1N.F: +80
- NC1(F)CCCS1 → F.N=C1CCCS1: +32
- C=CC(CF)NC → C=CC(=C)NC.F: +14
- C/N=C(\F)C(S)=C=N → CN=C=C([S-])C#[NH+].F: +168
- CCC(F)(C#N)/C=C\Br → CCC(=C=CBr)C#N.F: +81
- CONC(N)F → CO/N=C/N.F: +25